Loss of carbon dioxide, calculated barrier and reaction energy (gas phase, no zero-point energy; products apart, ions in contact; closed-shell steps only; ±0.6 kcal/mol)

barrier, reaction energy in kcal/mol
C=CC([Se]C)C(=O)O | C=CC[Se]C.O=C=O | 72.1 | -6.8
CSN(S)CC(=O)O | CSN(C)S.O=C=O | 78.7 | -3.4
C=C(F)N(CC)C(=O)O | C=C(F)NCC.O=C=O | 43.6 | -2.6
COP/C(C(=O)O)=C(\N)CF | COP/C=C(\N)CF.O=C=O | 55.5 | -2.1
O=C(O)C/C(CCO)=N\[OH2+] | C/C(CCO)=N\[OH2+].O=C=O | 71.8 | -5.2
C[C@@H](S)C[C@](C)(N=N)OC=O | C/C(CC(C)S)=N/N.O=C=O | 49.5 | -26.0
C=CC(CC(=O)O)[Se]C | C=CC(C)[Se]C.O=C=O | 76.8 | -6.4
C[C@@H](S)C[C@](C)(N=N)OC=O | C/C(CC(C)S)=N\N.O=C=O | 49.5 | -26.8
C=CC([Se]C)C(=O)O | C/C=C/[Se]C.O=C=O | 46.2 | -6.6
C=C(F)N(CC)C(=O)O | CC/N=C(/C)F.O=C=O | 24.5 | -13.3